Loss of hydrogen, calculated barrier and reaction energy (gas phase, electronic energies; products apart; closed-shell steps only; from a machine-learned potential, ±0.5 kcal/mol)

(barrier, reaction energy; kcal/mol)
C=C=C(P)Cl>>C#CC(=P)Cl.[H][H]  66  36
CO/C(C)=N/N>>C=C(N=N)OC.[H][H]  74  47
[SiH3]N[C@H]1NCC[C@@H]1Br>>Br[C@@H]1[C@@H]2NC[C@H]1[SiH2]N2.[H][H]  76  17
CPOC(C)(F)F>>CP1CC(F)(F)O1.[H][H]  91  28
N#CCCOCN>>N#CCCOC=N.[H][H]  103  22
CO[C@H](C)C[C@@H](N)[SiH3]>>COC(C)CC(=N)[SiH3].[H][H]  104  27